Loss of acetaldehyde, calculated (gas phase, electronic energies; products apart; closed-shell steps only; from a machine-learned potential, ±3 kJ/mol)

(barrier, reaction energy; kJ/mol)
CCOC1C=C1C(C)C | CC(C)C1=CC1.CC=O | 186 | 39
CCO[C@@](N)([SiH3])[Si@H](F)CC | CC=O.CC[Si@@H](F)[C@@H](N)[SiH3] | 267 | 15
CC(O)/C=C/c1cocn1 | C=Cc1cocn1.CC=O | 371 | 65
CC(O)N(C)C(=O)ON | CC=O.CNC(=O)ON | 228 | 55
CC(O)N(C)C(=O)ON | C/N=C(\O)ON.CC=O | 209 | 137
C=CO[C@@H](C)[C@H](C)C=S | C/C=C(\C)C=S.CC=O | 179 | 0